Lowest calculated barriers found (electronic energies, gas phase; machine-learned potential, ±3 kJ/mol)

# CC#CSC(=O)/C=N\C

| product | barrier (kJ/mol) | reaction energy (kJ/mol) | kind |
|---|---|---|---|
| CC(=C=S)N(C)C=C=O | 130 | +39 | [3,3] sigmatropic shift |